Retro-[2+2] cycloaddition: 12 computed examples (gas phase, electronic energies; products apart; closed-shell steps only; machine-learned potential)

(barrier, reaction energy; kcal/mol)
- CN[C@H]1OC[C@H]1C(=O)Cl → C=CC(=O)Cl.CNC=O: 22.1 ± 0.6, -9.9 ± 0.6
- CN[C@H]1OC[C@H]1C(=O)Cl → C=O.CN/C=C\C(=O)Cl: 29.9 ± 0.7, 0.7 ± 0.6
- FC1(CBr)OCS1 → C=S.O=C(F)CBr: 38.4 ± 0.6, 3.3 ± 0.5
- FC1(CBr)OCS1 → C=O.FC(=S)CBr: 45.2 ± 0.5, 15.4 ± 0.5
- C[C@H]1CN[Si@@]1(C)N → C=CC.C[Si](=N)N: 49.8 ± 0.5, 38.2 ± 0.5
- CCC1(N)CC=N1 → C#N.C=C(N)CC: 50.1 ± 0.5, 1.1 ± 0.5
- CC1C(=O)CN1CF → C/C=N/CF.C=C=O: 53.9 ± 2.1, 15.3 ± 0.6
- C[C@H](F)C1=N[C@@H](C)[C@@H]1O[SiH3] → C/C=C/O[SiH3].CC(F)C#N: 54.5 ± 2.1, 2.7 ± 0.7
- N#CC1(CCl)COC1 → C=C(C#N)CCl.C=O: 56.2 ± 2.1, 8.2 ± 0.6
- C=N[C@]1(C)C(=O)C[C@H]1CSN → C=C=O.C=N/C(C)=C/CSN: 57.5 ± 0.8, 23.7 ± 0.8
- CN1C[C@](C)(O)[C@H]1C#CN → C/N=C\C#CN.C=C(C)O: 62.8 ± 2.1, 9.1 ± 0.7
- CN(N)CC1OCC1=O → C=O.CN(N)CC=C=O: 65.4 ± 2.1, 13.6 ± 0.6